Computed activation energies (electronic energies, gas phase; relative to the pair in contact; machine-learned potential, ±2 kJ/mol)

{"reactant": "CC(=O)Cc1ccccc1.C[O-]", "reactions_kj_mol": [{"product": "C/C([O-])=C\\c1ccccc1.CO", "barrier": 27, "type": "hydrogen transfer between molecules"}]}